Calculated reactions (gas phase, no zero-point energy; ±0.7 kcal/mol)

reactant: CC1[CH2:1]/[C:2]1=[N:3]\[O:4]C(=O)F
product: CC([CH2:1][O:4]C(=O)F)[C:2]#[N:3]
bonds: broken C1–C2, N3–O4; formed C1–O4
barrier: 35.5 kcal/mol
reaction energy: -67.0 kcal/mol

reactant: O=C(F)O/[N:4]=C1/[CH:2]([CH3:1])[CH2:3]1
product: O=C(F)O[NH:4]C([CH:2]=[CH2:1])=[CH2:3]
bonds: broken C1–H5, C2–C3; formed N4–H5
barrier: 52.6 kcal/mol
reaction energy: -10.8 kcal/mol